Computed activation energies (electronic energies, gas phase; ±0.6 kcal/mol)

reaction, barrier (kcal/mol)
CCC([SiH3])=C=C(C)F>>CCC1=C(C(C)F)[SiH2]1,54.1
CCC([SiH3])=C=C(C)F>>C=C.CC(F)C#C[SiH3],54.9
CCC([SiH3])=C=C(C)F>>CC#C/C([SiH3])=C\C.F,67.6
CCC([SiH3])=C=C(C)F>>C=C=C=C([SiH3])CC.F,69.1
CCC([SiH3])=C=C(C)F>>CC#CC(=[SiH2])CC.F,75.9